[1,2] shift of a group, calculated barrier and reaction energy (gas phase, no zero-point energy; closed-shell steps only)

barrier, reaction energy in kcal/mol
BC(C)(N)C/C=C(/C)OC | C[BH2-]C(=[NH2+])C/C=C(/C)OC | 10 ± 1 | -5 ± 1
CB(C(=O)S)[C@H](C)C[C@@H](C)O | CC(O)CC(C)[B-](C)(S)C#[O+] | 4 ± 1 | -18 ± 1
O=C(F)C(Cl)(Br)SCO | [O-]/C(F)=C(\Br)[S+](Cl)CO | 44 ± 2 | +17 ± 1
O=CCC(C[N+](=O)[O-])OC(F)(F)F | O=CCC(CON=O)OC(F)(F)F | 68 ± 1 | +2 ± 1
CC(N)CC=O | C[NH2+][CH-]CC=O | 89 ± 2 | +65 ± 1
C=C=NC[SiH3] | C=[C-][N+](=C)[SiH3] | 46 ± 1 | +32 ± 1
C=CP(CO)CCC | C=CP(=C)(O)CCC | 68 ± 1 | -5 ± 1
CC(CC=O)[N+](=O)[O-] | CC(CC=O)ON=O | 63 ± 1 | +2 ± 1
C[C@H]1O[C@]2(C)CC[C@H]1S2 | C[C-]1CCC2C(C)O[S+]12 | 62 ± 1 | +45 ± 1
CC[C@H](Cl)S[C@@H](C)O | C[CH-][S+](O)C(Cl)CC | 80 ± 1 | +46 ± 1
COC(CC=O)C[N+](=O)[O-] | COC(CC=O)CON=O | 68 ± 1 | +4 ± 1
Nc1ccc(CC(CC=O)[N+](=O)[O-])cc1 | Nc1ccc(CC(CC=O)ON=O)cc1 | 64 ± 1 | +3 ± 1